Computed reactant, transition state and product (gas phase, no zero-point energy; from a machine-learned potential, ±3 kJ/mol)

OC(S)C#CCN1CC1 → O.S=CC#CCN1CC1 (loss of water)

Reactant (Å):
O 0.798 -0.389 3.609
C 1.309 -0.976 2.442
S 3.140 -0.953 2.376
C 0.846 -0.324 1.219
C 0.486 0.267 0.232
C 0.035 0.950 -0.980
N -1.406 0.814 -1.150
C -1.839 0.883 -2.544
C -1.802 -0.416 -1.829
H 1.020 0.546 3.586
H 0.984 -2.013 2.469
H 3.296 -1.647 3.510
H 0.589 0.543 -1.838
H 0.273 2.011 -0.911
H -1.078 1.059 -3.294
H -2.782 1.383 -2.707
H -1.012 -1.107 -2.096
H -2.717 -0.866 -1.475

Transition state (Å), 171 kJ/mol above it:
O 1.281 -0.538 3.539
C 1.486 -1.343 2.202
S 3.253 -1.539 2.333
C 0.963 -0.545 1.118
C 0.541 0.141 0.218
C 0.056 0.945 -0.901
N -1.391 0.831 -1.044
C -1.857 1.029 -2.415
C -1.811 -0.330 -1.825
H 1.071 0.377 3.292
H 0.903 -2.243 2.376
H 2.413 -0.653 3.608
H 0.586 0.625 -1.810
H 0.304 1.993 -0.731
H -1.110 1.271 -3.163
H -2.798 1.547 -2.510
H -1.033 -0.998 -2.174
H -2.720 -0.805 -1.492

Product (Å), at +28 kJ/mol:
O 0.770 -0.085 4.441
C 1.736 -1.532 1.842
S 3.322 -1.836 2.044
C 1.210 -0.712 0.817
C 0.734 -0.010 -0.048
C 0.186 0.827 -1.111
N -1.266 0.715 -1.177
C -1.807 0.962 -2.511
C -1.726 -0.418 -1.975
H 0.577 0.779 4.073
H 1.006 -1.954 2.525
H 1.727 -0.116 4.497
H 0.664 0.544 -2.060
H 0.445 1.868 -0.915
H -1.105 1.236 -3.289
H -2.754 1.478 -2.535
H -0.966 -1.070 -2.389
H -2.615 -0.909 -1.611

Bond lengths, start to saddle to product (Å; atoms in order): O1–C2 1.40, 1.57, 3.13; S3–H12 1.34, 1.77, 3.39; O1–H12 2.80, 1.14, 0.96